Isomers, calculated energies in kcal/mol (electronic energies, gas phase; best shapes found; ±0.6 kcal/mol)

isomer,energy
N=C1N[C@H](F)C[C@@H]1Cl,0.0
N=C=C(Cl)CC(N)F,33.4
N[C@H](F)C[C@]1(Cl)C=N1,43.1
N[C@H](F)C[C@@]1(Cl)C=N1,46.0

isomer,energy
CC1CCN(C)CC1=N,0.0
C[C@H]1C(=N)CN(C)[C@@H]1C,0.0
C[C@H]1C(=N)CN(C)[C@H]1C,1.4
C=CC(C)C(=N)CNC,18.2
CNCC(=N)C1(C)CC1,22.4

isomer,energy
CC1(C)P[C@H]2CC[C@@H]1C2,0.0
CC1(C)P[C@H]2CCC[C@H]21,10.9
CC(C)(P)C1C=CCC1,16.8

isomer,energy
CCC(=S)[C@](F)(Br)[Si@](C)(O)Cl,0.0
CCC(=S)[Si@](O)(Cl)[C@@](C)(F)Br,4.8
CCC(=S)[C@@](F)(Cl)[Si@](C)(O)Br,4.9
C/C=C(\S)[Si@](C)(O)[C@@](F)(Cl)Br,36.5
CCC(=S)[Si@](C)(O)[C@@](F)(Cl)Br,38.3
C/C=C(/S)[Si@](C)(O)[C@@](F)(Cl)Br,40.2